Computed reactions and barriers (electronic energies, gas phase; relative to separate molecules)

reactant: N#CN=[C:2]=CN.N[N+]1=[C:1]=C([O-])C1
product: N#C/N=[C:2](/C=[NH2+])[C:1]1=C([O-])CN1N
bonds: formed C1-C2
barrier: -24 ± 4 kJ/mol
reaction energy: -300 ± 9 kJ/mol

reactant: N#CN=C=C[NH2:2].N[N+]1=[C:1]=C([O-])C1
product: N#CN=C=C[NH:2][CH:1]1C(=O)CN1N
bonds: broken N2-H3; formed C1-N2, C1-H3
barrier: 45 ± 4 kJ/mol
reaction energy: -215 ± 4 kJ/mol